Computed reactions, easiest found (electronic energies, gas phase; relative to separate molecules; products apart, ions in contact; closed-shell steps only)

Start: C=C=C(CC)C(C)F

| product | barrier (kcal/mol) | reaction energy (kcal/mol) | kind |
|---|---|---|---|
| C=C.CC#CC(C)F | 59.9 ± 0.6 | 27.2 ± 0.6 | loss of ethylene |
| C=CF.CC#CCC | 60.8 ± 0.6 | 25.7 ± 0.6 |  |
| C=C=C(C=C)CC.F | 61.5 ± 0.6 | 12.6 ± 0.6 | loss of hydrogen fluoride |
| C#C/C(=C/C)CC.F | 64.0 ± 0.6 | 13.6 ± 0.6 | loss of hydrogen fluoride |
| C=C/C(CC)=C(\C)F | 65.1 ± 0.6 | -14.6 ± 0.6 | [1,3] hydrogen shift |
| C#C/C(=C\C)CC.F | 65.9 ± 0.7 | 12.0 ± 0.6 | loss of hydrogen fluoride |

* * *

Start: C[C@@H]1C[C@@H](N)[C@H](O)CO1

| product | barrier (kcal/mol) | reaction energy (kcal/mol) | kind |
|---|---|---|---|
| C[C@@H]1C[C@@H]([NH3+])[C-](O)CO1 | 78.0 ± 0.6 | 73.5 ± 0.6 | [1,3] hydrogen shift |
| CC1CC(N)=CCO1.O | 80.4 ± 0.6 | 9.4 ± 0.6 | loss of water |
| C[C@@H]1C[C@@H](N)C=CO1.O | 80.5 ± 0.6 | 10.3 ± 0.6 | loss of water |
| C[C@@H]1C=C[C@H](O)CO1.N | 81.8 ± 0.7 | 17.0 ± 0.6 | loss of ammonia |
| C=C(O)[C@H](N)C[C@@H](C)O | 88.2 ± 0.6 | 6.0 ± 0.6 |  |
| CC(CCN)OCC=O | 94.7 ± 0.6 | 18.1 ± 0.6 |  |
| CO[C@H](C)C[C@@H](N)C=O | 96.7 ± 0.6 | 14.1 ± 0.6 |  |

* * *

Start: C=C[C@@]1(C=O)C[C@@H]1F

| product | barrier (kcal/mol) | reaction energy (kcal/mol) | kind |
|---|---|---|---|
| O=CC1=CCC(F)C1 | 38.0 ± 2.1 | -31.1 ± 0.6 | [1,3] shift of a group |
| O=CC1=CCCC1F | 45.6 ± 2.1 | -29.4 ± 0.6 | [1,3] shift of a group |
| C=CC(=C=O)C(C)F | 47.4 ± 2.1 | -13.1 ± 0.6 |  |
| C=CC(=C=O)CCF | 48.1 ± 2.1 | -9.7 ± 0.6 |  |
| C/C=C(C=O)\C=C\F | 55.8 ± 0.6 | -14.9 ± 0.6 |  |
| C=C(F)/C(C=O)=C\C | 59.9 ± 0.6 | -14.1 ± 0.6 |  |
| F[C@H]1C[C@@H]2OCC=C21 | 64.4 ± 0.6 | 11.3 ± 0.6 |  |

* * *

Start: CC(=O)/C=C(/[O-])CC(C)(C)C

| product | barrier (kcal/mol) | reaction energy (kcal/mol) | kind |
|---|---|---|---|
| C=C(C)C.C=C([O-])CC(C)=O | 66.5 ± 0.5 | 34.4 ± 0.5 |  |
| CC(=O)C/C([O-])=C/C(C)(C)C | 69.1 ± 0.5 | 15.7 ± 0.4 | [1,3] hydrogen shift |
| C=C([O-])CC(=O)CC(C)(C)C | 69.5 ± 0.5 | 18.7 ± 0.5 | [1,3] hydrogen shift |

* * *

Start: C/N=C1/SCN2NN12.C=C1NNC1N

| product | barrier (kcal/mol) | reaction energy (kcal/mol) | kind |
|---|---|---|---|
| CN[C@@]1(CC2=NN[C@@H]2N)SCN2NN21 | 22.6 ± 1.0 | -28.2 ± 1.0 | addition |

* * *

Start: C[C@@H]1C[C@H](Cl)[C@]1(F)Cl

| product | barrier (kcal/mol) | reaction energy (kcal/mol) | kind |
|---|---|---|---|
| CC1=C(Cl)C(Cl)C1.F | 68.6 ± 0.6 | 14.7 ± 0.6 | loss of hydrogen fluoride |
| C[C@@H]1C=C[C@]1(F)Cl.Cl | 71.6 ± 0.6 | 23.6 ± 0.6 | loss of hydrogen chloride |
| C[C@@H](Cl)[C@]1(F)C[C@@H]1Cl | 75.7 ± 0.6 | 9.0 ± 0.6 |  |
| C[C@@H]1[C@H](CCl)[C@]1(F)Cl | 76.4 ± 0.6 | 10.8 ± 0.6 |  |
| C[C@@]1(Cl)C[C@H](Cl)[C@@H]1F | 82.2 ± 0.6 | 4.2 ± 0.6 |  |
| C[C@@H]1[C@H](Cl)C[C@]1(F)Cl | 87.8 ± 0.6 | -0.3 ± 0.6 |  |
| C[C@]1(Cl)[C@@H](F)C[C@@H]1Cl | 97.4 ± 0.6 | 1.3 ± 0.6 |  |

* * *

Start: C=C(C)OC(O)(Cl)CC

| product | barrier (kcal/mol) | reaction energy (kcal/mol) | kind |
|---|---|---|---|
| C=C(C)OC(=O)CC.Cl | 19.4 ± 0.6 | -4.8 ± 0.6 | loss of hydrogen chloride |
| CC(C)=O.CCC(=O)Cl | 25.2 ± 0.6 | -10.7 ± 0.6 | loss of acetone |
| C=C(C)O/C(O)=C/C.Cl | 27.9 ± 0.6 | 19.3 ± 0.6 | loss of hydrogen chloride |
| C/C=C(\O)Cl.CC(C)=O | 48.0 ± 0.6 | 8.6 ± 0.6 | loss of acetone |
| C=C(C)Cl.CCC(=O)O | 50.2 ± 0.6 | -9.1 ± 0.6 |  |

* * *

Start: CSN1CC1.O=C(Cl)CNS

| product | barrier (kcal/mol) | reaction energy (kcal/mol) | kind |
|---|---|---|---|
| CSN(CCCl)C(=O)CNS | 26.7 ± 0.8 | -44.7 ± 0.8 |  |